Calculated reactions (electronic energies, gas phase; machine-learned potential, ±0.9 kcal/mol)

Start: CC#CCC(=O)O/N=C/C(F)(F)F
- CC#CCC(=O)O.N#CC(F)(F)F: barrier 37 kcal/mol
- CC1=C=CC(=O)ONC1C(F)(F)F: barrier 46 kcal/mol
- C=C=C1CC1(O)O/N=C/C(F)(F)F: barrier 66 kcal/mol
- CC1=C=CC(O/N=C/C(F)(F)F)O1: barrier 84 kcal/mol